Lowest calculated barriers found (gas phase, no zero-point energy; products apart; closed-shell steps only; ±0.7 kcal/mol)

{"reactant": "CC(C)(C)C(N)C(=O)NCCN", "reactions_kcal_mol": [{"product": "CC(C)(C)C(N)C=O.N=CCN", "barrier": 88.5, "reaction_energy": 39.3}]}


{"reactant": "NC(C(=O)NCCl)[N+](=O)[O-]", "reactions_kcal_mol": [{"product": "N=CC(=O)NCCl.O=NO", "barrier": 30.5, "reaction_energy": 19.6}, {"product": "NC(ON=O)C(=O)NCCl", "barrier": 36.0, "reaction_energy": 0.5, "type": "[1,2] shift of a group"}, {"product": "C=NC(=O)C(N)[N+](=O)[O-].Cl", "barrier": 47.0, "reaction_energy": 27.7, "type": "loss of hydrogen chloride"}, {"product": "N=C([O-])C(N)[N+](=O)OCCl", "barrier": 104.3, "reaction_energy": 67.0, "type": "[1,5] shift of a group"}]}


{"reactant": "CS(=O)(=O)C(N)C(=O)NCN", "reactions_kcal_mol": [{"product": "CS(=O)O.N=CC(=O)NCN", "barrier": 38.5, "reaction_energy": 26.6}, {"product": "CS(=O)(=O)C(N)/C([O-])=N/C[NH3+]", "barrier": 46.1, "reaction_energy": 23.6, "type": "[1,3] hydrogen shift"}, {"product": "CS(=O)(=O)/C(N)=C(\\O)NCN", "barrier": 63.5, "reaction_energy": 15.5, "type": "[1,3] hydrogen shift"}, {"product": "CS(=O)(O)=CN.NCN=C=O", "barrier": 70.3, "reaction_energy": 71.7}]}


{"reactant": "CNC(=O)C(N)C(C)=O", "reactions_kcal_mol": [{"product": "C/C(O)=C\\N.CN=C=O", "barrier": 45.8, "reaction_energy": 34.6}, {"product": "CN/C(O)=C(\\N)C(C)=O", "barrier": 61.8, "reaction_energy": 6.6, "type": "[1,3] hydrogen shift"}, {"product": "C/N=C1\\O[C@](C)(O)[C@H]1N", "barrier": 61.9, "reaction_energy": 30.1}, {"product": "C=C(O)C(N)C(=O)NC", "barrier": 71.9, "reaction_energy": 13.4, "type": "[1,3] hydrogen shift"}, {"product": "C=C=O.CNC(=O)CN", "barrier": 87.9, "reaction_energy": 31.4, "type": "loss of ketene"}]}


{"reactant": "C=C(C)CNC(=O)C(N)S", "reactions_kcal_mol": [{"product": "C=C(C)CNC(=O)C([NH3+])[S-]", "barrier": 27.3, "reaction_energy": 12.7, "type": "[1,3] hydrogen shift"}, {"product": "C[C@H]1CNC(=O)[C@@H](N)SC1", "barrier": 67.6, "reaction_energy": -13.7}, {"product": "CC1(C)CN=C(C(N)S)O1", "barrier": 71.0, "reaction_energy": -0.2}, {"product": "CC1=CN[C@](O)([C@H](N)S)C1", "barrier": 72.6, "reaction_energy": 3.9}, {"product": "C=C1CN[C@H]([C@@H](N)S)OC1", "barrier": 74.4, "reaction_energy": 22.4}]}


{"reactant": "Nc1ccc(C(N)C(=O)NCC=O)cc1", "reactions_kcal_mol": [{"product": "NCc1ccc(N)cc1.O=C=NCC=O", "barrier": 103.9, "reaction_energy": 22.7}]}